Easiest reactions found, calculated (gas phase, electronic energies; products apart; machine-learned potential, ±0.6 kcal/mol)

reaction, barrier, reaction energy (kcal/mol)
O=C(O)CCB(O)O>>OB1CCC(O)(O)O1,49,10
O=C(O)CCB(O)O>>O.O=C1CCB(O)O1,54,12
O=C(O)CCB(O)O>>OB(O)CC=C(O)O,77,27
O=C(O)CCB(O)O>>CCB(O)O.O=C=O,80,-4
O=C(O)CCB(O)O>>O.O=C=CCB(O)O,81,38